Calculated reactions, lowest barriers found (electronic energies, gas phase; reactants and products apart; machine-learned potential)

Reactions of O=CO.O=S(=O)(Cl)Cc1ccc(Cl)cc1

| product | barrier (kcal/mol) | reaction energy (kcal/mol) | kind |
|---|---|---|---|
| O=COS(=O)(O)(Cl)Cc1ccc(Cl)cc1 | 42.6 ± 1.1 | 38.2 ± 1.1 | addition |

Reactions of N#C[C@@]12C[C@@](F)(CCS1)O2

| product | barrier (kcal/mol) | reaction energy (kcal/mol) | kind |
|---|---|---|---|
| C=C(C#N)SCCC(=O)F | 45.0 ± 2.1 | -15.8 ± 0.7 |  |
| C=C(F)CCSC(=O)C#N | 49.4 ± 0.7 | -0.9 ± 0.7 |  |
| N#CC(=O)CC1(F)CCS1 | 58.9 ± 0.7 | 0.6 ± 0.7 |  |
| C=C(F)CC(=O)C#N.C=S | 62.6 ± 0.7 | 33.4 ± 0.7 |  |
| N#CC1(O)CC(F)=CCS1 | 62.8 ± 0.7 | -5.4 ± 0.7 |  |

Reactions of CBC.O=S(=O)(Cl)CC1CC1

| product | barrier (kcal/mol) | reaction energy (kcal/mol) | kind |
|---|---|---|---|
| CB(C)O[SH](=O)(Cl)CC1CC1 | 17.9 ± 0.8 | 4.7 ± 0.8 | addition |
| C[B-]1(C)OS1(=[OH+])(Cl)CC1CC1 | 64.8 ± 0.8 | 24.8 ± 0.8 |  |